Partners for N#CS: lowest computed barriers found (gas phase, electronic energies; reactants and products apart; ±1.9 kJ/mol)

| partner | products | barrier (kJ/mol) | reaction energy (kJ/mol) |
|---|---|---|---|
| methyl vinyl ether | COC(C)N=C=S | 24 | -130 |
| isoprene | C=CC(C)(C)N=C=S | 55 | -115 |
| ethanol | CCO.N=C=S | 58 | -35 |
| hydroxylamine | N=C=S.NO | 76 | -35 |
| hydroxyborane | O/[BH-]=N/C#[S+].[H][H] | 88 | -134 |
| trimethylamine | C#N.C[N+](C)(C)[S-] | 176 | 64 |